Computed reactions and their energies (electronic energies, gas phase; reactants and products apart; closed-shell steps only; from a machine-learned potential)

Start: CNC/C(C)=C/S

| product | reaction energy (kcal/mol) | kind |
|---|---|---|
| CNCC(C)C=S | 1.4 ± 0.5 |  |
| CNCC1(C)CS1 | -4.1 ± 0.5 |  |
| C=C(C)CS.C=N | 16.5 ± 0.5 |  |
| C=C(C=S)CNC.[H][H] | 32.7 ± 0.5 | loss of hydrogen |
| C/C=C\S.C=NC | 21.0 ± 0.5 |  |

---

Start: C=C(CS)C(=S)[SiH2]CC

| product | reaction energy (kcal/mol) | kind |
|---|---|---|
| CC[SiH]1S/C1=C(/C)CS | -18.9 ± 0.6 |  |
| CC[SiH2]C(=S)C1(C)CS1 | -5.3 ± 0.6 |  |
| C=C(CS)/C(S)=[SiH]/CC | 17.9 ± 0.6 | [1,3] hydrogen shift |

---

Start: O=C(O)CC(=O)C(=O)O

| product | reaction energy (kcal/mol) | kind |
|---|---|---|
| C=C(O)C(=O)O.O=C=O | -5.0 ± 0.4 | loss of carbon dioxide |
| O=C(O)CC1(O)OC1=O | 24.8 ± 0.4 |  |
| O=C1CC(O)(O)OC1=O | 11.7 ± 0.4 |  |
| O=C1CC(=O)C(O)(O)O1 | 9.1 ± 0.4 |  |
| O=C1C=C(O)OC1(O)O | 19.0 ± 0.4 |  |
| O=C(O)/C=C(\O)C(=O)O | 0.1 ± 0.4 | [1,3] hydrogen shift |

---

Start: C=C([SiH3])C=N.CC(=O)[SiH2]N

| product | reaction energy (kcal/mol) | kind |
|---|---|---|
| C=C(OC(N)C(=C)[SiH3])[SiH2]N | -7.0 ± 0.7 | addition |
| C=C(OCC([SiH3])C=N)[SiH2]N | -4.7 ± 0.7 | addition |
| CC(O)(CC(=[SiH2])C=N)[SiH2]N | 2.7 ± 0.7 | addition |
| CC(=O)[SiH2]NCC([SiH3])C=N | -9.6 ± 0.7 | addition |
| N=CC([SiH3])CCC(=O)[SiH2]N | -17.4 ± 0.7 | addition |

---

Start: O=C1CCCC1(P)C[SiH3]

| product | reaction energy (kcal/mol) | kind |
|---|---|---|
| P[C@]12CCC[C@@H]1O[SiH2]C2 | -22.0 ± 0.6 |  |
| O[C@]12CCC[C@@]1(C[SiH3])P2 | 11.3 ± 0.6 |  |
| P[C@]12CCC[C@H]1O[SiH2]C2 | -30.1 ± 0.6 |  |
| O=CCCCC(=P)C[SiH3] | 19.3 ± 0.6 |  |
| OC1=CCCC1(P)C[SiH3] | 12.8 ± 0.6 | [1,3] hydrogen shift |
| O=CCCC/C(P)=C/[SiH3] | 23.3 ± 0.6 |  |
| CCCC1(C[SiH3])PC1=O | 27.7 ± 0.6 |  |
| CCCC(=O)C(=P)C[SiH3] | 12.7 ± 0.7 |  |

---

Start: CN=[N+]=[N-].S=C=S

| product | reaction energy (kcal/mol) | kind |
|---|---|---|
| Cn1nnsc1=S | -17.4 ± 0.5 | [3+2] cycloaddition |
| CN([N+]#N)C(=S)[S-] | 21.8 ± 0.5 | addition |
| Cn1nnc(=S)s1 | -1.0 ± 0.5 | [3+2] cycloaddition |
| C/N=[N+]1/N=C([S-])S1 | 31.7 ± 0.6 | [2+2] cycloaddition |

---

Start: CC1(F)OCC(=O)C1=O

| product | reaction energy (kcal/mol) | kind |
|---|---|---|
| C=C1OCC(=O)C1=O.F | 17.5 ± 0.6 | loss of hydrogen fluoride |
| C=C=O.CC(=O)F.[C-]#[O+] | 6.2 ± 0.7 |  |
| C=C(F)OCC(O)=C=O | 37.8 ± 0.6 |  |
| C=C(F)C(=O)C(=O)CO | 13.4 ± 0.6 |  |
| CC1(F)OC=C(O)C1=O | -2.5 ± 0.6 | [1,3] hydrogen shift |

---

Start: CB(C)/C=C/[OH+][BH-]1CC=CC1=O

| product | reaction energy (kcal/mol) | kind |
|---|---|---|
| C=CC[BH-](C#[O+])O/C=C/B(C)C | -14.7 ± 0.8 |  |
| CB(C)C1C2C=C3OC1[OH+][BH-]3C2 | 46.2 ± 0.8 |  |

---

Start: Cc1sccc1N=O

| product | reaction energy (kcal/mol) | kind |
|---|---|---|
| C=C1SC=C/C1=N/O | 0.5 ± 0.6 | [1,5] hydrogen shift |
| C1=CC2=NOCC2S1 | 0.4 ± 0.6 |  |

---

Start: CC[C@](C)(N)[C@H](C)COC

| product | reaction energy (kcal/mol) | kind |
|---|---|---|
| CC/C(C)=C(\C)COC.N | 15.8 ± 0.7 | loss of ammonia |
| C=O.CCC(C)(N)C(C)C | 9.6 ± 0.7 | loss of formaldehyde |
| CCC(C)=N.CCCOC | 14.2 ± 0.7 |  |
| C.CC/C(N)=C(/C)COC | 15.5 ± 0.7 | loss of methane |
| CC.COC/C(C)=C(/C)N | 16.2 ± 0.7 | loss of ethane |
| CCC(C)(C)C(N)COC | 2.1 ± 0.7 |  |

---

Start: C=C(ON(C)C)SC(C)F

| product | reaction energy (kcal/mol) | kind |
|---|---|---|
| C=NC.CC(=O)SC(C)F | -35.9 ± 0.7 |  |
| C=CF.CC(=S)ON(C)C | 13.0 ± 0.7 |  |

---

Start: CO/N=C(\CN)C(C)(F)CCl

| product | reaction energy (kcal/mol) | kind |
|---|---|---|
| CO/N=C(CN)/C(C)=C/Cl.F | 12.2 ± 0.8 | loss of hydrogen fluoride |
| C=N.CC(F)(C#N)CCl.CO | 4.2 ± 0.8 |  |
| CON([C]CN)C(C)(F)CCl | 46.8 ± 0.8 | [1,2] shift of a group |